Isomers by computed energy, kcal/mol (gas phase, no zero-point energy; best shapes found; ±0.6 kcal/mol)

isomer,energy
N=C(F)C=C=S,0
N=C(F)C#CS,19
N=C=C(F)[C]S,57

isomer,energy
N#CNCc1cccs1,0
N=C1N=C[C@@H]2SC=C[C@H]12,3
N=C=NCc1cccs1,4
N=C=N/C=C1\C=CCS1,16
N[C]/N=C\c1cccs1,26
N=C1[C@@H]2C=CS[C@@]23CN13,46
N=C1[C@@H]2C=C[C@@]3(CN13)S2,66

isomer,energy
CC/C(C)=[N+](\C)[S-],0
CN(S)C1(C)CC1,13
C[NH+](S)C1(C)[CH-]C1,89

isomer,energy
CO[C@@H](O)[C@H]1NNCC1=O,0
COC(O)/C=N\NCC=O,11
COC(O)C1=C([O-])C[NH2+]N1,39

isomer,energy
CC1CCOC=C1S,0
C[C@@H]1CCO[C@@H]2S[C@H]12,2
CC1CCOCC1=S,3
C=CC(C)/C(S)=C\O,15

isomer,energy
N#CCNC#N,0
N#CCN=C=N,2
N#C/C=N\C=N,9
N#C/C=N\[C]N,27
N=C=NC1C=N1,39
C=C=NNC#N,45